Calculated reactions (gas phase, no zero-point energy; products apart, ions in contact; closed-shell steps only)

CO[C@H]1C(=O)[NH:1][C:2](=O)[C@H:3]1[Si](C)(C)C>>COC(C(=O)[N:1]=[C:2]=O)[CH2:3][Si](C)(C)C
broken N1–H4, C2–C3; formed C3–H4
barrier 438 ± 4 kJ/mol, ΔE = 76 ± 4 kJ/mol

NC1=C[NH:1][CH:2]1O>>N/C(C=[NH:1])=[CH:2]\O
broken N1–C2
barrier 94 ± 2 kJ/mol, ΔE = -101 ± 2 kJ/mol

NC1=C[NH:1][CH:2]1O>>N/C(C=[NH:1])=[CH:2]/O
broken N1–C2
barrier 146 ± 2 kJ/mol, ΔE = -96 ± 2 kJ/mol

NC1=C[NH:1][CH:2]1[OH:3]>>N/C(=C/[NH2:1])[CH:2]=[O:3]
broken N1–C2, O3–H4; formed N1–H4
barrier 156 ± 2 kJ/mol, ΔE = -118 ± 2 kJ/mol

N[C:1]1=C[NH:2][CH:3]1[OH:4]>>N[CH:1](C=[NH:2])[CH:3]=[O:4]
broken N2–C3, O4–H5; formed C1–H5
barrier 235 ± 2 kJ/mol, ΔE = -83 ± 2 kJ/mol

NC1=C[NH:1][CH:2]1[OH:3]>>NC1=C[N:1]=[CH:2]1.[OH2:3]
broken N1–H4, C2–O3; formed O3–H4
barrier 311 ± 2 kJ/mol, ΔE = 179 ± 2 kJ/mol

C[CH2:1][C@H:2]1C[C@@H](CBr)C[NH:3]1>>C/[CH:1]=[CH:2]/CC(CBr)C[NH2:3]
broken C1–H4, C2–N3; formed N3–H4
barrier 303 ± 3 kJ/mol, ΔE = 54 ± 3 kJ/mol

CC[C@H]1C[C@@H:1]([CH2:2][Br:3])C[NH:4]1>>CCC1C[C:1](=[CH2:2])C[NH2+:4]1.[Br-:3]
broken C1–H5, C2–Br3; formed N4–H5
barrier 314 ± 3 kJ/mol, ΔE = 14 ± 3 kJ/mol

CC[C@H]1C[C@@H:1](CBr)[CH2:2][NH:3]1>>CCC(C[CH2:1]CBr)[N:3]=[CH2:2]
broken C1–C2, N3–H4; formed C1–H4
barrier 435 ± 3 kJ/mol, ΔE = 52 ± 3 kJ/mol

CC(=[CH2:1])[CH:2](O)[N:3](C)C#[C:4]C#N>>C/C([CH2:1][C:4](=C=[N:3]C)C#N)=[CH:2]/O
broken C2–N3; formed C1–C4
barrier 136 ± 3 kJ/mol, ΔE = -63 ± 3 kJ/mol

C=C(C)[CH:1]([OH:2])[N:3](C)C#[C:4]C#N>>C=C(C)[CH:1]=[O:2].C[N:3]=C=[CH:4]C#N
broken C1–N3, O2–H5; formed C4–H5
barrier 142 ± 3 kJ/mol, ΔE = 24 ± 3 kJ/mol

CN(C#[C:3]C#N)C(O)[C:2](C)=[CH2:1]>>CN1[C][C@@:3]2(C#N)[CH2:1][C@@:2]2(C)[C@H]1O
formed C1–C3, C2–C3
barrier 142 ± 3 kJ/mol, ΔE = -9 ± 3 kJ/mol

C=C(C)[CH:1]([OH:2])[N:3](C)C#CC#N>>C=C(C)[CH:1]=[O:2].C[NH:3]C#CC#N
broken C1–N3, O2–H4; formed N3–H4
barrier 201 ± 3 kJ/mol, ΔE = 46 ± 3 kJ/mol